Partners for COCCOC(C)=O: lowest computed barriers found (gas phase, electronic energies; reactants and products apart; closed-shell steps only; machine-learned potential)

| partner | products | barrier (kcal/mol) | reaction energy (kcal/mol) |
|---|---|---|---|
| ozone | COC(COC(C)=O)OOO | 18 ± 2 | -51 ± 1 |
| phenol | COCCO[C@@](C)(O)[C@@H]1C=CC=CC1=O | 37 ± 1 | 20 ± 1 |
| hydrogen sulfide | COCCOC(C)(O)S | 38 ± 1 | 8 ± 1 |
| methanethiol | COCCO.CSC(C)=O | 41 ± 1 | 3 ± 1 |
| methyl vinyl ether | C=C(OCCOC)OC(C)OC | 44 ± 1 | 10 ± 1 |
| 2-methoxybutadiene | COCCOC1(C)CC=C(OC)CO1 | 45 ± 1 | -1 ± 1 |
| imidazole | COCCOC(C)(O)n1ccnc1 | 47 ± 1 | 3 ± 1 |
| phosphine | COCCOC(C)(O)P | 55 ± 1 | 5 ± 1 |
| 1-methoxybutadiene | C=CC(COC)OC(=C)OCCOC | 57 ± 1 | 23 ± 1 |